Computed reactions and their energies (electronic energies, gas phase; reactants and products apart; closed-shell steps only)

CC[C@]([SiH3])(CF)O[C@@H]1O[C@@H]1O

| product | reaction energy (eV) | kind |
|---|---|---|
| CC[C@]([SiH3])(CF)O[C@H](O)C=O | -0.71 ± 0.03 |  |
| CCC([SiH3])(CF)OC(=O)CO | -1.57 ± 0.03 |  |

---

CC(C)(C)C(F)C=O

| product | reaction energy (eV) | kind |
|---|---|---|
| C=C(C)C.O/C=C/F | 1.62 ± 0.02 |  |
| CC(C)(C)/C(F)=C\O | 0.50 ± 0.02 | [1,3] hydrogen shift |
| CC(C)(C)C1(F)CO1 | 0.58 ± 0.02 |  |
| CC(C)(C)C=C=O.F | 0.46 ± 0.02 | loss of hydrogen fluoride |
| CC(C)(C)CC(=O)F | -0.91 ± 0.02 |  |
| CC1(C)C[C@H](O)[C@H]1F | 0.39 ± 0.02 |  |

---

CCC(C)=C=CC1CS1

| product | reaction energy (eV) | kind |
|---|---|---|
| CCC(C)=C=C=CCS | 0.45 ± 0.03 |  |
| CCC(C)=C=CCC=S | 0.15 ± 0.03 |  |
| CC/C(C)=C\C=C/C=S | -0.71 ± 0.03 |  |
| C=C.CC#CCC1CS1 | 1.19 ± 0.03 | loss of ethylene |
| C=C(S)C=C=C(C)CC | -0.07 ± 0.03 |  |

---

C=C(C#COC)C1SCS1

| product | reaction energy (eV) | kind |
|---|---|---|
| C=C(C#COC)C=S.C=S | 1.12 ± 0.03 | retro-[2+2] cycloaddition |
| COC#C/C(C)=C/SC=S | -0.33 ± 0.03 |  |

---

C=C=C(C)C(N)F

| product | reaction energy (eV) | kind |
|---|---|---|
| C=C=C(C)C=N.F | 0.49 ± 0.02 | loss of hydrogen fluoride |
| CC#CC.N=CF | 0.74 ± 0.02 |  |
| C#C/C(C)=C\N.F | 0.53 ± 0.02 | loss of hydrogen fluoride |
| CC1=CCNC1F | -1.01 ± 0.02 |  |

---

OC1(O)CCON1

| product | reaction energy (eV) | kind |
|---|---|---|
| NOCCC(=O)O | -0.31 ± 0.02 |  |
| O.O=C1CCON1 | 0.07 ± 0.02 | loss of water |
| O.OC1=NOCC1 | 0.25 ± 0.02 | loss of water |

---

C=C1CN(C(C)=N)C1

| product | reaction energy (eV) | kind |
|---|---|---|
| C=C1CN=C(C)NC1 | -1.01 ± 0.02 | [3,3] sigmatropic shift |
| C=C1CNC1.CC#N | 0.64 ± 0.02 |  |
| C#CCN(C)C(C)=N | 0.47 ± 0.02 |  |
| CC1=NC2(C)CN1C2 | 0.47 ± 0.02 |  |
| C.C=C1CN(C#N)C1 | 0.75 ± 0.02 | loss of methane |

---

C1SC2CN12.COC(O)SF

| product | reaction energy (eV) | kind |
|---|---|---|
| COC=O.F.[S-][N+]12CSC1C2 | -0.32 ± 0.03 | loss of hydrogen fluoride |
| [CH2-]SC1CN1[S+](F)C(O)OC | 1.47 ± 0.09 |  |

---

C=C1C[C@H](O)NC[C@@H]1S

| product | reaction energy (eV) | kind |
|---|---|---|
| C=C(CC=O)C(S)CN | 0.48 ± 0.03 |  |
| C=C1CC=NCC1S.O | 0.56 ± 0.03 | loss of water |
| C=C1C=CNCC1S.O | 0.38 ± 0.03 | loss of water |
| C=C1[CH-][C@H](O)[NH2+]C[C@@H]1S | 2.26 ± 0.03 | hydrogen shift |
| C=C(C)C(S)CNC=O | -0.22 ± 0.03 |  |
| C=CCC(O)NCC=S | 1.06 ± 0.03 |  |

---

CCC1OC(CO)=C=CS1

| product | reaction energy (eV) | kind |
|---|---|---|
| C#CC(=O)CO.CCC=S | 0.25 ± 0.03 | retro-[4+2] cycloaddition |
| CC[C@H]1O[C@@H](C=O)C=CS1 | -1.77 ± 0.03 |  |
| CCC=O.OCC#CC=S | 0.35 ± 0.03 | retro-[4+2] cycloaddition |

---

C[C@H]1S[C@H]1C(=O)O

| product | reaction energy (eV) | kind |
|---|---|---|
| C/C(S)=C\C(=O)O | -0.11 ± 0.02 |  |
| C/C=C(/S)C(=O)O | 0.11 ± 0.02 |  |
| C=CC(S)C(=O)O | 0.24 ± 0.02 |  |
| CC1SC1=C(O)O | 1.43 ± 0.02 | [1,3] hydrogen shift |

---

C=C(C)C1CC1(O)O

| product | reaction energy (eV) | kind |
|---|---|---|
| CC(C)=CCC(=O)O | -1.61 ± 0.01 |  |
| C=C(C)CCC(=O)O | -1.60 ± 0.01 |  |
| CC(C)=CC=C(O)O | -0.71 ± 0.01 |  |
| C=C(C)C1CC1=O.O | 0.86 ± 0.01 | loss of water |
| C=C(C)C(C)C(=O)O | -1.58 ± 0.01 |  |
| CC1=CC(O)(O)CC1 | -1.28 ± 0.01 | [1,3] shift of a group |